Isomers by computed energy, kcal/mol (gas phase, no zero-point energy; best shapes found; ±0.6 kcal/mol)

isomer,energy
C=CC1(C)CCSN1C,0.0
C=NSCC/C(C)=C\C,1.9
C=CC(C)(CCS)N=C,2.4
C=CC(C)(CC=S)NC,5.1
C=CC(=C)CCSNC,8.2
C=CC(C)(C=C)N(C)S,17.3
C=[C-]C1(C)CCS[NH+]1C,62.0

isomer,energy
[C-]#[N+]C(C)(C)CC#C,0.0
C#CC/C(C)=N\C=C,3.8
C=C=CC1CC(C)=N1,4.5
C#CCC1(C)CC=N1,7.4

isomer,energy
C/C=C\C(C)=N\CC(C)F,0.0
CC/C=C(C)\N=C\C(C)F,0.2
CC1=C[C@H](C)N1C[C@H](C)F,14.8

isomer,energy
CC1(C)CSC(S)N1,0.0
CC(C)(CS)NC=S,0.7
CC(C)(CS)/N=C/S,11.1
C=C(C)CSC(N)S,17.7
CC1(C)CSC([S-])[NH2+]1,19.5
CC1(C)[CH-]SC(S)[NH2+]1,70.2

isomer,energy
CCC(=O)C(Cl)Br,0.0
C=C[C@H](O)[C@@H](Cl)Br,14.4
OC1(C(Cl)Br)CC1,18.1

isomer,energy
CCC(O)OCl,0.0
CCC(Cl)OO,19.8
CC(CCl)OO,22.5

isomer,energy
N=CC(=S)C(F)=S,0.0
N=C=C(S)C(F)=S,1.3
FC(=S)C1=CNS1,7.4
N=C1S/C1=C(\F)S,15.9
N=C[C@@]12S[C@]1(F)S2,32.2
FC(=S)[C@]12N[C@H]1S2,37.4

isomer,energy
CC[C@@H]1SCN[C@@]1(O)[C@@H](C)O,0.0
CC[C@H](SCN)C(=O)[C@@H](C)O,4.6
CCC(SCN)/C(O)=C(\C)O,8.3
CC/C(SCN)=C(\O)C(C)O,12.3
CC[C@H](SCN)[C@@]1(O)O[C@@H]1C,24.5

isomer,energy
CO[C@H]1C[C@@H]2CC[C@H]1N2,0.0
CC[C@H]1N=CC[C@@H]1OC,4.7
CO[C@@H](C)[C@H]1CCC=N1,6.1

isomer,energy
C[C@]12CC[C@H](NN1)[C@H]2CO,0.0
CC1=C(CO)C(NN)CC1,6.5
C[C@H]1CC[C@@H]2N(N)[C@]12CO,14.8
C/C(=C\CO)CC/C=N/N,16.1